Calculated reactions, lowest barriers found (gas phase, no zero-point energy; products apart; machine-learned potential)

From BC(=C)C1(C=C)NO1
  BC(=C)OC(=N)C=C   barrier 39.4 ± 2.1 kcal/mol, energy change -46.3 ± 0.6 kcal/mol
  BC(=C)/C(C=C)=[NH+]/[O-]   barrier 40.1 ± 2.1 kcal/mol, energy change -13.5 ± 0.6 kcal/mol  (ring opening)
  B/C(C)=C1\NO1.C#C   barrier 71.1 ± 0.6 kcal/mol, energy change 39.3 ± 0.6 kcal/mol  (loss of acetylene)